Calculated reactions (electronic energies, gas phase; ±3 kJ/mol)

From PC1=C=C(S)CCS1
* PC1=CC(=S)CCS1, barrier 103 kJ/mol
* P=C1C=C(S)CCS1, barrier 111 kJ/mol
* C=C(S)C#CP.C=S, barrier 166 kJ/mol
* C=C.PC(=S)C#CS, barrier 198 kJ/mol
* PC#CC(S)CC=S, barrier 224 kJ/mol

---

From [BH3-]OC1=[NH+]C(=O)C(CC(=O)O)=C1
* BOC1C=C(CC(=O)O)C(=O)N1, barrier 75 kJ/mol
* [BH3-]OC1=[NH+]C2(O)OC(=O)CC2=C1, barrier 195 kJ/mol
* O=C=O.[BH3-]OC1=[NH+]C(=O)C(=C)C1, barrier 201 kJ/mol
* [BH3-]OC1=[NH+]C(=O)[C@H]2CC(=O)O[C@H]12, barrier 394 kJ/mol
* [BH3-]/[O+]=C(\C=C\CC(=O)O)N=C=O, barrier 455 kJ/mol